Calculated reactions (gas phase, no zero-point energy; ±0.03 eV)

From CS/C=N\C(=O)CS(C)(=O)=O
- C=S(C)(=O)OC(N=C=O)SC: activation energy 2.24 eV  ([3,3] sigmatropic shift)
- CS/C=[NH+]\C(=O)C=S(C)(=O)[O-]: activation energy 2.47 eV  ([1,3] hydrogen shift)
- C=S1(=O)CC(=O)NC(SC)O1: activation energy 2.53 eV
- CS/C=N\C(=O)C=S(C)(=O)O: activation energy 2.61 eV  ([1,3] hydrogen shift)
- C=S(C)(=O)OC(=O)/N=C\SC: activation energy 2.68 eV  ([1,3] shift of a group)
- CS/C=N\C(O)=C/S(C)(=O)=O: activation energy 2.71 eV  ([1,3] hydrogen shift)
- C=S(=O)(O)CC(=O)/N=C\SC: activation energy 2.78 eV  ([1,3] hydrogen shift)
- C=S1(=O)CC(O)(/N=C\SC)O1: activation energy 2.95 eV

* * *

From C=NC(=O)CCC#N
- O=C1CC=C=NCN1: activation energy 2.12 eV
- C=CC#N.CN=C=O: activation energy 2.28 eV
- C=[NH+]/C([O-])=C/CC#N: activation energy 2.62 eV  ([1,3] hydrogen shift)
- C=N[C@]1(O)C[C@@H]1C#N: activation energy 2.76 eV
- C=N/C(O)=C/CC#N: activation energy 3.11 eV  ([1,3] hydrogen shift)
- C1N=C2CCC(=N1)O2: activation energy 3.15 eV
- CN1C(=O)C1CC#N: activation energy 3.19 eV
- C/N=C1/OC1CC#N: activation energy 3.22 eV

* * *

From CC(=O)N/C=N/C(=O)CC(N)=O
- C=C([O-])/[NH+]=C\NC(=O)CC(N)=O: activation energy 1.65 eV  ([1,5] hydrogen shift)
- CC(=O)/N=C/NC(=O)CC(N)=O: activation energy 1.82 eV  ([1,3] hydrogen shift)
- C/C(O)=N\C=N\C(=O)CC(N)=O: activation energy 1.84 eV  ([1,3] hydrogen shift)
- CC(=O)NC/N=C1/OC1C(N)=O: activation energy 3.35 eV
- C.NC(=O)CC(=O)/N=C/N=C=O: activation energy 3.80 eV  (loss of methane)

* * *

From CSCC(=O)/N=C/S
- CSCC(=O)NC=S: activation energy 1.18 eV  ([1,3] hydrogen shift)
- C=C(O)/N=C/S.C=S: activation energy 2.11 eV
- [CH2-][S+]1CC(=O)N1CS: activation energy 2.54 eV